Easiest reactions found, calculated (electronic energies, gas phase; reactants and products apart; ±0.4 kcal/mol)

product, barrier, reaction energy (kcal/mol)

Reactions of Br.BrC1CO1
OCC(Br)Br	28.7	-31.8
OC(Br)CBr	33.0	-36.9
BrCOCBr	57.5	-26.6

---

Reactions of Br.O=C(O)C1CO1
OC(O)(Br)C1CO1	19.9	2.0  (addition)
O=C(O)C(Br)CO	42.3	-33.2
O=C(O)COCBr	56.5	-22.8
COC(Br)C(=O)O	57.2	-19.1

---

Reactions of Br.SC1CO1
Br.OCC=S	4.8	-15.6
OCC(S)Br	12.1	-33.6